Easiest reactions found, calculated (gas phase, electronic energies; reactants and products apart; closed-shell steps only)

# C#CC(O)[SiH3].N/C=C(/Cl)ON

| product | barrier (kJ/mol) | reaction energy (kJ/mol) |
|---|---|---|
| N=C[C@@](Cl)(/C=C/[C@H](O)[SiH3])ON | 146 ± 3 | -179 ± 3 |
| C=C([C@@H](O)[SiH3])[C@](Cl)(C=N)ON | 156 ± 3 | -179 ± 3 |

---

# C=C(C)C1(C=S)NO1

| product | barrier (kJ/mol) | reaction energy (kJ/mol) |
|---|---|---|
| C=C(C)/C(C=S)=[NH+]\[O-] | 124 ± 9 | -76 ± 2 |
| C=C1C[C@@H](S)[C@]12NO2 | 217 ± 3 | 22 ± 2 |
| C=C1CSCC12NO2 | 243 ± 9 | -71 ± 2 |

---

# CC(=C=N)/C=C(/P)C=O

| product | barrier (kJ/mol) | reaction energy (kJ/mol) |
|---|---|---|
| Cc1cc(P)coc1=N | 14 ± 3 | -132 ± 3 |
| C/C(C=N)=C/C(P)=C=O | 104 ± 3 | -41 ± 3 |
| C/C(C#N)=C/C(P)C=O | 152 ± 3 | -104 ± 3 |

---

# C=N[SiH](C(C)=O)C1=NON1

| product | barrier (kJ/mol) | reaction energy (kJ/mol) |
|---|---|---|
| C=N[SiH](C(=N)N=O)C(C)=O | 102 ± 9 | -78 ± 9 |
| C=N[SiH](C(C)=O)N1[C-]=[NH+]O1 | 150 ± 3 | 95 ± 3 |
| C=N[Si]1(C(C)=O)C(=[NH2+])N1[O-] | 221 ± 3 | -121 ± 3 |

---

# O=C(F)NO.O=C1[C@@H]2N[Si@H]12

| product | barrier (kJ/mol) | reaction energy (kJ/mol) |
|---|---|---|
| O/N=C(/F)O[C@]1(O)[C@@H]2N[Si@@H]21 | 151 ± 4 | 57 ± 3 |
| ON[C@](O)(F)OC1=C2N[Si@@H]21 | 167 ± 3 | 114 ± 3 |

---

# N#CC(=O)O/C(N)=C\N

| product | barrier (kJ/mol) | reaction energy (kJ/mol) |
|---|---|---|
| N=C1OC(=O)C(=N)C1N | 287 ± 3 | -67 ± 3 |

---

# C=C(C)C(=C=CC)CBr

| product | barrier (kJ/mol) | reaction energy (kJ/mol) |
|---|---|---|
| CC#CC(CBr)=C(C)C | 205 ± 3 | -11 ± 3 |
| C=CC1=C(CBr)C1(C)C | 229 ± 3 | 74 ± 3 |
| C=C=C.CCC#CCBr | 318 ± 3 | 181 ± 3 |

---

# CC1=CC1CF.[O-]/C=C1\OC=[S+]1

| product | barrier (kJ/mol) | reaction energy (kJ/mol) |
|---|---|---|
| C[C@]12[C@@H]3O[C@@](C=O)(S3)[C@H]1[C@@H]2CF | 11 ± 4 | -274 ± 4 |